Calculated reaction energies (gas phase, no zero-point energy; reactants and products apart; ±3 kJ/mol)

Start: C=CC1(C)CNCO1
- C/C=C(/C)CNC=O: energy change -73 kJ/mol
- C[C@@H]1[C@H]2NC[C@]1(C)O2: energy change 30 kJ/mol
- C=C=C(C)CNCO: energy change 89 kJ/mol
- C=O.CC1=CCNC1: energy change 75 kJ/mol
- C=CC(C)=O.C=NC: energy change 80 kJ/mol
- C/C=C(\C)CNC=O: energy change -76 kJ/mol

Start: Brc1ccncc1.C#CC=S
- C#C[C@@H]1S[C@@H]2C=N[C@H]1C=C2Br: energy change -15 kJ/mol
- S=CC1=C[C@@H]2C=C(Br)[C@H]1C=N2: energy change -89 kJ/mol
- BrC1=CC=N[C@@H]2C=C=CS[C@H]12: energy change 33 kJ/mol
- Br[C@@]12C=CN=C[C@@H]1C=C=CS2: energy change 43 kJ/mol
- Br[C@@]12C=C=CS[C@@H]1C=NC=C2: energy change 32 kJ/mol
- C#CC1SN2C=CC1(Br)C=C2: energy change 77 kJ/mol
- S=C=C=CC1CC(Br)=CC=N1: energy change 3 kJ/mol
- S=CC1=CN2C=CC1(Br)C=C2: energy change 39 kJ/mol

Start: CNC(=S)N=O.O=C=C(Br)OP
- C[N+](/C([O-])=C(/Br)OP)=C1\SN1O: energy change 58 kJ/mol